Calculated relative energies of isomers, kcal/mol (gas phase, no zero-point energy; best shapes found; ±0.6 kcal/mol)

COC1=NC(=O)CC1  0
OC1=NC2(CC2)OC1  30
COC1(N=C=O)CC1  32